Isomers, calculated energies in kcal/mol (gas phase, electronic energies; best shapes found; ±0.3 kcal/mol)

CC1CC(=O)CO1  0.0
O=C1CCCOC1  2.7
C=CCC(=O)CO  11.2
OCC1C=CCO1  16.5
C=C/C=C(\O)CO  19.2
C=CC/C(O)=C\O  24.3